Isomers by computed energy, kcal/mol (electronic energies, gas phase; best shapes found; ±0.6 kcal/mol)

CCC1COC=C(Br)C1  0.0
CCC1CO/C(=C/Br)C1  2.0
CCC(CO)CC#CBr  35.2